Calculated barriers (gas phase, electronic energies; relative to separate molecules; closed-shell steps only)

From N[SiH](O)CCP

| product | barrier (kJ/mol) | kind |
|---|---|---|
| [NH3+][SiH]([O-])CCP | 174 ± 2 | [1,3] hydrogen shift |
| CCP.N[SiH]=O | 264 ± 2 |  |
| C=C[SiH](N)O.P | 289 ± 2 |  |
| CC[SiH](N)OP | 347 ± 2 |  |
| O[SiH]1CCPN1.[H][H] | 347 ± 2 | loss of hydrogen |

From C[C@@]1([C@H](N)CN)C=N1

| product | barrier (kJ/mol) | kind |
|---|---|---|
| C/C(C=N)=C(\N)CN | 186 ± 9 |  |
| C=C(C=N)C(N)CN | 214 ± 9 |  |

From C[C@@H]1CC[C@@H]1CO

| product | barrier (kJ/mol) | kind |
|---|---|---|
| C=CC.C=CCO | 281 ± 8 | retro-[2+2] cycloaddition |
| C/C=C\CO.C=C | 295 ± 8 | retro-[2+2] cycloaddition |
| C=CC(CC)CO | 329 ± 8 |  |
| C[C@@H]1COC[C@H]1C | 377 ± 8 |  |
| C[C@@H]1CC[C@H](O)C1 | 381 ± 1 |  |
| C=O.CC1CCC1 | 385 ± 1 | loss of formaldehyde |

From CNCC1COC1(C)C

| product | barrier (kJ/mol) | kind |
|---|---|---|
| C=O.CNCC=C(C)C | 253 ± 3 | retro-[2+2] cycloaddition |
| C=CCNC.CC(C)=O | 273 ± 3 | retro-[2+2] cycloaddition |
| CNC[C-]1C[OH+]C1(C)C | 378 ± 3 | hydrogen shift |
| C=C(CNC)C(C)(C)O | 381 ± 3 |  |
| C=C(C)OCCCNC | 398 ± 3 |  |

From C1CN2CC2O1.OC1COP1

| product | barrier (kJ/mol) | kind |
|---|---|---|
| C1C[NH+]2CC2O1.O=CCO[PH-] | 127 ± 3 |  |

From C=CC(C)(N)CN=C

| product | barrier (kJ/mol) | kind |
|---|---|---|
| C=NCC/C=C(\C)N | 128 ± 2 | [3,3] sigmatropic shift |
| C=NCC/C=C(/C)N | 169 ± 3 | [3,3] sigmatropic shift |
| C=CC(C)=N.C=NC | 198 ± 2 |  |
| C=CC(=C)N.C=NC | 221 ± 2 |  |

From NC(=S)/N=C\P

| product | barrier (kJ/mol) | kind |
|---|---|---|
| N/C(S)=N/C=P | 99 ± 2 | [1,5] hydrogen shift |

From CC1=C(OCO)NO1

| product | barrier (kJ/mol) | kind |
|---|---|---|
| CC(=O)C(=N)OCO | 76 ± 9 | ring opening |
| C=O.CC1ONC1=O | 124 ± 3 | loss of formaldehyde |

From C#CN(C=C)C(C)(C=O)OC

| product | barrier (kJ/mol) | kind |
|---|---|---|
| COC(C)(C=O)[N+]1=CCC=[C-]1 | 166 ± 3 | ring closure (ring of 5) |
| C#C/N=C/CO/C=C(/C)OC | 177 ± 3 | [3,3] sigmatropic shift |
| C=C(C=O)OC.C=C=NC=C | 178 ± 3 |  |
| C=CN=C=CO/C=C(\C)OC | 178 ± 3 | [3,3] sigmatropic shift |
| C#C/N=C\C.C=C(C=O)OC | 189 ± 3 |  |
| C=CN1[C]CCC1(C=O)OC | 234 ± 3 |  |
| C=C=NC=C.COC(C)=C=O | 274 ± 4 |  |
| C#C.C=C=NC(C)(C=O)OC | 277 ± 3 | loss of acetylene |
| C#C/N=C\C.COC(C)=C=O | 280 ± 9 |  |
| C#CN(C=C)C(=C)C=O.CO | 281 ± 3 | loss of methanol |

From C=C=C1CN([SiH3])C(CN)O1

| product | barrier (kJ/mol) | kind |
|---|---|---|
| C=C1[NH2+]CC2O[C-]1CN2[SiH3] | 194 ± 3 | ring closure (ring of 6) |
| C=CC(=O)CN([SiH3])/C=C/N | 240 ± 3 |  |
| C=C=C1CN([SiH3])[C-](C[NH3+])O1 | 316 ± 3 | [1,3] hydrogen shift |
| C=C=C1CN([SiH3])[C]O1.C=N.[H][H] | 408 ± 3 |  |
| C=C=C1CN[SiH2]C(CN)O1 | 448 ± 3 |  |

From CC1=CCC1Cl.F[SiH]1CC1

| product | barrier (kJ/mol) | kind |
|---|---|---|
| C[C@@]12[C@@H](CC[Si@H]1F)C[C@H]2Cl | 151 ± 3 |  |

From CC(C)(Br)C1CCC1

| product | barrier (kJ/mol) | kind |
|---|---|---|
| Br.CC(C)=C1CCC1 | 195 ± 2 | loss of hydrogen bromide |
| Br.C=C(C)C1CCC1 | 195 ± 2 | loss of hydrogen bromide |
| CC1(C)CCCC1Br | 208 ± 2 |  |
| CC(CBr)C1CCC1 | 256 ± 2 |  |
| C=CCCC(C)(C)Br | 336 ± 9 |  |